Calculated reactions (gas phase, electronic energies; machine-learned potential)

Start: NC1CC(Cl)=C(C(=S)Br)C1
- N[C@@H]1CC2=C(Br)S[C@@]2(Cl)C1: Ea = 40 ± 1 kcal/mol  (ring closure (ring of 4))
- [NH3+]C1C=C(Cl)/C(=C(/[S-])Br)C1: Ea = 52 ± 1 kcal/mol  ([1,3] hydrogen shift)
- C=C(C(=S)Br)C(Cl)CC=N: Ea = 69 ± 1 kcal/mol
- S=C(Br)[C@@H]1C[C@@H]2C[C@@]1(Cl)N2: Ea = 75 ± 1 kcal/mol
- C/C(Cl)=C(\CC=N)C(=S)Br: Ea = 99 ± 1 kcal/mol
- C/C(C(=S)Br)=C(/Cl)CC=N: Ea = 101 ± 1 kcal/mol

Start: CC1=C(CCF)N1
- CC(=C=N)CCF: Ea = 24 ± 1 kcal/mol
- C=CC1=C(C)N1.F: Ea = 62 ± 1 kcal/mol  (loss of hydrogen fluoride)
- C=C1N=C1CCF.[H][H]: Ea = 63 ± 1 kcal/mol  (loss of hydrogen)
- CC1=NC/1=C/CF.[H][H]: Ea = 63 ± 1 kcal/mol  (loss of hydrogen)

Start: C=CC(C)O/C=C(\O)CC
- C/C=C/CC(O)(C=O)CC: Ea = 28 ± 1 kcal/mol  ([3,3] sigmatropic shift)
- CCC(=O)[C@@H]1CC[C@@H](C)O1: Ea = 44 ± 1 kcal/mol
- C/C=C/C.CCC(O)=C=O: Ea = 53 ± 1 kcal/mol
- C=C=CC.CCC(O)C=O: Ea = 58 ± 1 kcal/mol
- C=CC(C)OC=C=CC.O: Ea = 90 ± 1 kcal/mol  (loss of water)

Start: CN[C@@H](F)[C@@H](C)S
- C/N=C/C(C)S.F: Ea = 42 ± 1 kcal/mol  (loss of hydrogen fluoride)
- CN/C=C(\C)S.F: Ea = 44 ± 1 kcal/mol  (loss of hydrogen fluoride)
- C/C=C(/F)NC.S: Ea = 80 ± 2 kcal/mol  (loss of hydrogen sulfide)

Start: CC1=CC(O)N=C1ON
- CC1=C(ON)N=C(O)C1: Ea = 34 ± 1 kcal/mol  ([1,5] hydrogen shift)
- Cc1cc(O)[nH]c1ON: Ea = 48 ± 1 kcal/mol  ([1,5] hydrogen shift)
- CC1=C(ON)N=CC1O: Ea = 49 ± 1 kcal/mol  ([1,5] shift of a group)
- C/C(=C/C=O)C(=N)ON: Ea = 51 ± 1 kcal/mol
- C=C(C)/C(=N\C=O)ON: Ea = 78 ± 1 kcal/mol

Start: C[SiH](C)C12CN1C2
- C=NC(=C)[SiH](C)C: Ea = 40 ± 1 kcal/mol
- CC12CN1[Si]2(C)C: Ea = 78 ± 2 kcal/mol

Start: C=C/C(Cl)=C(/C)NP
- C/C=C(Cl)\C(C)=N\P: Ea = 30 ± 1 kcal/mol  ([1,5] hydrogen shift)
- CC1(NP)CC=C1Cl: Ea = 48 ± 1 kcal/mol  (ring closure (ring of 4))
- CC(=N)/C(Cl)=C\CP: Ea = 49 ± 1 kcal/mol  ([1,5] shift of a group)
- CC1NPCC=C1Cl: Ea = 56 ± 2 kcal/mol
- C=C(NP)/C(Cl)=C\C: Ea = 64 ± 1 kcal/mol  ([1,5] hydrogen shift)

Start: N/C=C1/COC1=O
- N=CC1=C(O)OC1: Ea = 27 ± 1 kcal/mol  ([1,5] hydrogen shift)
- C=C(C=N)C(=O)O: Ea = 35 ± 1 kcal/mol
- C=O.NC=C=C=O: Ea = 61 ± 1 kcal/mol  (retro-[2+2] cycloaddition)
- N=CC1COC1=O: Ea = 62 ± 1 kcal/mol  ([1,3] hydrogen shift)

Start: C=C(C)/C(=C/F)C(C)F
- CC1=C([C@@H](C)F)[C@H](F)C1: Ea = 35 ± 1 kcal/mol  (ring closure (ring of 4))
- C=C/C(=C\F)C(=C)C.F: Ea = 59 ± 1 kcal/mol  (loss of hydrogen fluoride)
- CC(F)C(CF)=C1CC1: Ea = 72 ± 2 kcal/mol

Start: O=C=C1N=NCNC1=O
- C=[NH+]C([O-])=C=C=O.N#N: Ea = 26 ± 1 kcal/mol  (retro-[4+2] cycloaddition)
- O=C=C1N=NCN=C1O: Ea = 45 ± 1 kcal/mol  ([1,3] hydrogen shift)
- O=Cc1nnc[nH]c1=O: Ea = 70 ± 1 kcal/mol  ([1,5] hydrogen shift)
- C=NN=C=C=O.N=C=O: Ea = 71 ± 1 kcal/mol  (retro-[4+2] cycloaddition)

Start: [BH3-][OH+]CB(O)O
- BOCB(O)O.[H][H]: Ea = 30 ± 1 kcal/mol  (loss of hydrogen)
- BO.CB(O)O: Ea = 65 ± 1 kcal/mol

Start: COC(C)([O-])CC#N
- COC(C)=O.[CH2-]C#N: Ea = 13 ± 1 kcal/mol  (dissociation)
- C/C([O-])=C\C#N.CO: Ea = 16 ± 1 kcal/mol  (loss of methanol)
- COC(C)(O)[CH-]C#N: Ea = 33 ± 1 kcal/mol  ([1,3] hydrogen shift)
- COC1(C)CO1.[C-]#N: Ea = 43 ± 1 kcal/mol  (loss of cyanide)
- [CH2-]C(O)(CC#N)OC: Ea = 48 ± 1 kcal/mol  ([1,3] hydrogen shift)
- C=C(C)OC.N#C[O-]: Ea = 52 ± 1 kcal/mol